Computed reactions, easiest found (gas phase, no zero-point energy; products apart, ions in contact; closed-shell steps only; machine-learned potential)

CNCC/C(=C\Cl)CCO

| product | barrier (kcal/mol) | reaction energy (kcal/mol) |
|---|---|---|
| C=C(CCl)CCNC.C=O | 46.7 ± 0.7 | +20.3 ± 0.7 |
| CNCC[C@@H]1CCO[C@H]1Cl | 77.9 ± 0.7 | -12.4 ± 0.7 |

NC1=CC=C=C1N=C=O

| product | barrier (kcal/mol) | reaction energy (kcal/mol) |
|---|---|---|
| NC1=CC=C2C(=O)N=C12 | 20.9 ± 2.1 | -15.5 ± 2.1 |
| NC1=C2C(=O)N=C2C=C1 | 61.4 ± 2.1 | -20.2 ± 2.1 |
| N=C1CC=C=C1N=C=O | 65.2 ± 2.1 | -1.3 ± 2.1 |
| NC1=C(N=C=O)C=C=C1 | 73.7 ± 2.1 | +0.9 ± 2.1 |
| N=C1C=CC=C1N=C=O | 75.3 ± 2.1 | -59.4 ± 2.1 |

C/C=C(/CC)S/C=C\N

| product | barrier (kcal/mol) | reaction energy (kcal/mol) |
|---|---|---|
| CC=C=CC.NCC=S | 68.6 ± 0.6 | +43.0 ± 0.6 |

CC/C(=C/O)CC(C)CC

| product | barrier (kcal/mol) | reaction energy (kcal/mol) |
|---|---|---|
| C/C=C/C.C=C(CC)CO | 64.7 ± 0.4 | +25.6 ± 0.4 |
| CC[C@@H](C)C[C@@H](C=O)CC | 68.5 ± 0.4 | -7.0 ± 0.4 |
| C=C(C=O)CC.CCCC | 68.9 ± 0.5 | +11.5 ± 0.4 |
| CC[C@@H]1[C@H](O)[C@@H]1[C@@H](C)CC | 78.4 ± 2.0 | +11.5 ± 0.4 |
| C=CCC.CC/C(C)=C/O | 81.0 ± 2.0 | +23.7 ± 0.4 |
| C.C=C(C)C/C(=C\O)CC | 95.7 ± 2.0 | +17.7 ± 0.4 |
| CC[C@@H]1C[C@H](CC)[C@H](O)C1 | 105.0 ± 0.4 | -13.7 ± 0.4 |

COC(C)C[BH2-]OC1=[NH+]C1(O)O

| product | barrier (kcal/mol) | reaction energy (kcal/mol) |
|---|---|---|
| CO[C@@H](C)CBO[C@@H]1NC1(O)O | 17.1 ± 0.8 | -41.7 ± 0.8 |
| CO[C@@H](C)CBO[C@H]1NC1(O)O | 21.3 ± 0.8 | -40.1 ± 0.8 |
| COC(C)C[BH2-]OC1=NC1=[OH+].O | 60.5 ± 0.8 | +18.5 ± 0.8 |
| C=CC[BH2-]OC1=[NH+]C1(O)O.CO | 72.7 ± 0.8 | +25.0 ± 0.8 |

N[C@@H]1CC[C@H](Cl)O1

| product | barrier (kcal/mol) | reaction energy (kcal/mol) |
|---|---|---|
| [Cl-].[NH2+]=CCCC=O | 20.9 ± 0.5 | +18.1 ± 0.5 |
| N=CCCC(O)Cl | 61.3 ± 0.5 | +13.9 ± 0.5 |
| ClC1CC=CO1.N | 73.6 ± 0.5 | +23.1 ± 0.5 |
| NC(O)C/C=C/Cl | 91.3 ± 0.5 | +16.5 ± 0.5 |

CC1(CCF)NCO1

| product | barrier (kcal/mol) | reaction energy (kcal/mol) |
|---|---|---|
| C=O.CC(=N)CCF | 38.7 ± 0.6 | +3.3 ± 0.6 |
| C=N.CC(=O)CCF | 42.6 ± 0.6 | -0.3 ± 0.6 |

C#CC(N=N)N=O

| product | barrier (kcal/mol) | reaction energy (kcal/mol) |
|---|---|---|
| O=Nc1cn[nH]c1 | 26.7 ± 0.5 | -70.3 ± 0.5 |
| C#C/C(N=O)=N/N | 47.4 ± 0.5 | -14.4 ± 0.5 |
| C#C/C(N=N)=N/O | 57.1 ± 0.5 | -18.9 ± 0.5 |

C1OO[C@@H]2O[C@@H]2O1

| product | barrier (kcal/mol) | reaction energy (kcal/mol) |
|---|---|---|
| C=O.O=COC=O | 19.0 ± 2.0 | -73.7 ± 0.3 |
| O=CC=O.O=CO | 52.9 ± 0.3 | -75.9 ± 0.3 |

CCOC(C)/C(C)=N/N

| product | barrier (kcal/mol) | reaction energy (kcal/mol) |
|---|---|---|
| C/C=C(/C)NN.CC=O | 57.6 ± 0.7 | +18.4 ± 0.6 |
| CCO/C(C)=C(\C)NN | 70.2 ± 0.6 | +14.2 ± 0.6 |
| CCO[C@@H](C)[C@H](C)N=N | 79.3 ± 0.6 | +9.5 ± 0.6 |
| C.CCOC(C)C#[N+][NH-] | 85.0 ± 0.6 | +45.0 ± 0.6 |

CCC=C=C(C=N)CN

| product | barrier (kcal/mol) | reaction energy (kcal/mol) |
|---|---|---|
| C=C(C#CCC)C=N.N | 53.0 ± 0.6 | +11.6 ± 0.6 |
| C/C=C\C1=C(CN)C1N | 55.3 ± 0.7 | +20.3 ± 0.6 |
| CCC1=CC(C=N)CN1 | 76.1 ± 0.7 | -24.7 ± 0.6 |
| C=N.CCC=C=CC=N | 81.1 ± 2.1 | +23.4 ± 0.6 |
| CCC1C=C(CN)C=N1 | 99.8 ± 0.7 | -28.0 ± 0.6 |

CC1=CCC1(C=S)ON

| product | barrier (kcal/mol) | reaction energy (kcal/mol) |
|---|---|---|
| C=C/C(C)=C(\C=S)ON | 25.3 ± 0.6 | -9.5 ± 0.6 |
| CC1=C(C=S)CC1.N=O | 44.5 ± 0.7 | +21.7 ± 0.6 |
| C[C@@]12C=C[C@]1(ON)[C@@H]2S | 58.5 ± 0.6 | +25.9 ± 0.6 |